Computed reactant, transition state and product (electronic energies, gas phase; ±0.5 kcal/mol)

FC1=C(CS)OC1 → C=C(F)C(=O)CS (ring opening)

Start (Å)
F 1.85 -1.71 0.22
C 0.64 -1.18 0.11
C 0.11 0.03 0.25
C 0.44 1.43 0.55
S 0.23 2.52 -0.89
O -1.21 -0.37 -0.05
C -0.70 -1.74 -0.24
H -0.15 1.80 1.38
H 1.49 1.49 0.82
H -1.07 2.24 -1.07
H -0.85 -2.07 -1.26
H -1.17 -2.42 0.48

Saddle point (Å), 28 kcal/mol above the start
F 1.72 -1.63 0.54
C 0.51 -1.16 0.24
C -0.06 0.07 0.39
C 0.47 1.44 0.52
S 0.27 2.36 -1.04
O -1.35 -0.16 0.21
C -0.59 -1.91 -0.29
H -0.02 1.98 1.33
H 1.54 1.41 0.72
H -1.05 2.14 -1.13
H -0.99 -1.63 -1.26
H -0.84 -2.90 0.07

Product (Å), -33 kcal/mol from the start
F 1.53 -1.01 -0.00
C 0.19 -1.08 -0.02
C -0.50 0.18 0.40
C 0.36 1.39 0.65
S 0.84 2.10 -0.95
O -1.70 0.22 0.50
C -0.43 -2.19 -0.36
H -0.19 2.11 1.25
H 1.30 1.12 1.14
H -0.40 2.43 -1.32
H -1.51 -2.20 -0.36
H 0.12 -3.07 -0.65

Bond lengths, start to saddle to product (Å; atoms in order): O6-C7 1.47, 1.97, 2.86